Computed reactions and their energies (gas phase, no zero-point energy; reactants and products apart; from a machine-learned potential, ±0.6 kcal/mol)

reaction, reaction energy (kcal/mol)
C1=C2OC2NO1.OC1OC=NP1 >> O[C@H]1O[C@H]([C@H]2ON[C@@H]3O[C@H]23)N=P1  -73.1
C[C@H](N)N(C#N)[C@H](C)S >> CC(S)N=C=N.CC=N  24.5
C[C@H](N)N(C#N)[C@H](C)S >> CC(N)N=C=N.CC=S  23.5
C[C@H](N)N(C#N)[C@H](C)S >> C=CN.CC(S)N=C=N  27.5
C[C@H](N)N(C#N)[C@H](C)S >> CC(N)NC#N.CC=S  19.3
C[C@H](N)N(C#N)[C@H](C)S >> C=CS.CC(N)N=C=N  26.2
C[C@H](N)N(C#N)[C@H](C)S >> C[C@H](N)N1[C]NC[C@@H]1S  18.6